Easiest computed reactions found for C=C=Cc1cccs1, by partner (gas phase, electronic energies; relative to separate molecules; products in contact)

| partner | products | barrier (kJ/mol) | reaction energy (kJ/mol) |
|---|---|---|---|
| ozone | C=C1OOOC1c1cccs1 | 9 ± 3 | -273 ± 3 |
| pyrrole | C=C1[C@H]2C=C[C@H](N2)[C@@H]1c1cccs1 | 85 ± 4 | -57 ± 4 |
| methyl vinyl ether | C=C1C=C2SC=C[C@H]2[C@@H](OC)C1 | 87 ± 4 | -159 ± 4 |
| vinyl alcohol | C=C(CC=O)Cc1cccs1 | 91 ± 3 | -178 ± 3 |
| pyridine | C=C1[C@H]2C=C[C@H](C=N2)[C@H]1c1cccs1 | 111 ± 5 | -60 ± 4 |
| phosphine | C=C/C=C1/SC=CC1P | 114 ± 9 | -83 ± 3 |
| boron trifluoride | F[B-](F)(F)C1=CC2=[S+]C=CC2C1 | 116 ± 4 | 40 ± 4 |
| hydrogen sulfide | C=C/C=C1/SC=CC1S | 117 ± 9 | -59 ± 3 |
| furan | C=C1C=C2SC=C[C@H]2[C@H]2OC=C[C@@H]12 | 129 ± 4 | -97 ± 4 |
| acetic acid | C=CC(OC(C)=O)c1cccs1 | 143 ± 4 | -94 ± 4 |
| hydrazine | C=C/C=C1\C=CC=[S+]1.[NH-]N | 159 ± 9 | 69 ± 9 |
| hydroxylamine | C=C/C=C1\C=CC=[S+]1.[NH-]O | 166 ± 9 | 87 ± 9 |
| ethanol | CCO/C(C)=C/c1cccs1 | 196 ± 3 | -144 ± 3 |
| water | C=C(O)Cc1cccs1 | 224 ± 3 | -112 ± 3 |